Reactions found by calculation (electronic energies, gas phase; relative to separate molecules; ±0.7 kcal/mol)

reactant: CSC([N+]#[C-:2])=[S:3].CS[BH:1]C
product: CS/C(=N/[CH:2])[S:3][B:1](C)SC
bonds: broken B1-H4; formed B1-S3, H4-C2
reaction energy: -15.6 kcal/mol
barrier: 14.6 kcal/mol

reactant: CS[BH:1]C.[C-]#[N+][C:2](SC)=[S:3]
product: [C-]#[N+][CH:2](SC)[S:3][B:1](C)SC
bonds: broken B1-H4; formed B1-S3, H4-C2
reaction energy: -39.4 kcal/mol
barrier: 16.5 kcal/mol